[1,3] shift of a group: 8 computed examples (electronic energies, gas phase; closed-shell steps only)

reaction energy, barrier in kcal/mol
FC1=C(F)C(Cl)ON1>>N=C(F)[C@]1(F)O[C@@H]1Cl  -34 ± 1  32 ± 2
ClC1=C(C2N=N2)CCO1>>O=C(Cl)C1(C2N=N2)CC1  -5 ± 1  49 ± 2
C=C/C(=C/C(C)S)CO>>C=CC(S)(/C=C/C)CO  +2 ± 1  54 ± 2
Cc1n[nH][nH]c1=N>>CC1(N=N)NC1=N  +32 ± 1  62 ± 1
CSC#CCC(=S)S>>C=C=C(SC)C(=S)S  -2 ± 1  64 ± 2
BrC#CC1NO1>>BrC1=C=CNO1  -8 ± 1  67 ± 1
NC(N)=C=C=S>>NC#CC(N)=S  +8 ± 1  72 ± 1
C=C(C)C1CON(C)C1(C)C>>CC1=CC(C)(C)N(C)OCC1  -2 ± 1  74 ± 2